Loss of ethylene, calculated (gas phase, electronic energies; products apart; closed-shell steps only; ±2 kJ/mol)

(barrier, reaction energy; kJ/mol)
CCN=C=NC#N>>C=C.N#CNC#N  216  110
CCON(S)C(C)C>>C=C.CC(C)N(O)S  282  88
CCN=C=C(S)NC>>C=C.CNC(S)C#N  164  -2
C=C(C#N)SCC>>C=C.CC(=S)C#N  200  108
CCOC(=O)C(C)ON>>C=C.CC(ON)C(=O)O  225  77
CCC/N=C(/C)Cl>>C=C.C=NC(C)Cl  258  142
CC[C@@H]1C=C[C@H](S)C1>>C=C.SC1CC=CC1  267  114
CCC/C(=N\Cl)C(C)=O>>C=C.C=C(NCl)C(C)=O  270  146
CCC1=NNCC1>>C=C.[C]1CCNN1  365  285
C=CC(C=O)(CC)N=C>>C=C.C=C/C(=C/O)N=C  241  104
C=C(C#N)CCC>>C=C.C=C(C)C#N  240  109
CCC(C)(C)C(=S)CO>>C=C.CC(C)=C(S)CO  211  123